Computed reactions, easiest found (gas phase, no zero-point energy; products apart; machine-learned potential, ±2 kJ/mol)

{"reactant": "CNSC(C)(N)O", "reactions_kj_mol": [{"product": "CC(N)=O.C[NH2+][S-]", "barrier": 48, "reaction_energy": 45}, {"product": "CNSC(C)=O.N", "barrier": 160, "reaction_energy": 0, "type": "loss of ammonia"}, {"product": "CNSC(C)=N.O", "barrier": 198, "reaction_energy": 28, "type": "loss of water"}]}